[1,3] hydrogen shift: 25 computed examples (gas phase, electronic energies; closed-shell steps only; machine-learned potential)

(barrier; eV)
O=CC(S)N(O)C1CC1>>O/C=C(\S)N(O)C1CC1  3.02 ± 0.03
C=C/C=[O+]/C>>C=CC[O+]=C  2.60 ± 0.01
C=CNC1=C(C)CP1>>C/C=N/C1=C(C)CP1  2.74 ± 0.02
CNOC(C)C(=O)OC>>CNO/C(C)=C(\O)OC  3.66 ± 0.03
O=C=C=C(Cl)NC1C=C1>>O=C=C/C(Cl)=N/C1C=C1  1.84 ± 0.03
C=CC[SH+]C(C)=O>>C=CC/[S+]=C(\C)O  1.40 ± 0.02
COC(=S)CON>>CO/C(S)=C\ON  2.76 ± 0.02
O=C(F)CC1CCC[SiH2]1>>O/C(F)=C/C1CCC[SiH2]1  3.45 ± 0.03
CC(=C=N)C[BH2-]OC1=[NH+]C1S>>CC(=C=N)CBO[C@@H]1N[C@@H]1S  0.68 ± 0.03
CCOC(=O)C(C=N)CC>>CCOC(=O)/C(=C\N)CC  2.62 ± 0.03
C=CCS(=O)(=O)Cl>>C=CC=S(=O)(O)Cl  2.88 ± 0.02
C=C1[C@@H](C)C(=N)C[C@H]1O>>C=C1[C@@H](C)C(N)=C[C@H]1O  3.23 ± 0.03
CC(=S)C(=S)/N=C\C(=O)O>>C=C(S)C(=S)/N=C\C(=O)O  2.66 ± 0.03
C/C(=C\C(C)N)SS>>C/C(=[C-]\C(C)[NH3+])SS  2.92 ± 0.03
CCC(N=S)OCN=O>>CCC(N=S)O/C=N/O  2.62 ± 0.09
O=C(CCCl)[NH2+][B-](F)(F)F>>O/C(CCCl)=[NH+]\[B-](F)(F)F  2.18 ± 0.03
NC1=NCC(N)(S)C1>>NC1=NCC([NH3+])([S-])C1  1.35 ± 0.02
CCN1CCCN=C1C>>C=C1NCCCN1CC  2.61 ± 0.03
CC1CC(N)=CC=N1>>CC1CC(=N)CC=N1  2.82 ± 0.02
O=C1NC1C=S>>O=C1N/C1=C/S  2.62 ± 0.02
C[C@@H]1O[C@@H]1O[C@@H](C)CN>>C[C-](C[NH3+])O[C@H]1O[C@H]1C  2.93 ± 0.03
NN/C=C1\CN1>>N/N=C/C1CN1  2.42 ± 0.02
NNN=O>>N/N=N/O  1.51 ± 0.01
C[C@@H](CC(N)=S)[C@@H](F)OCCl>>C[C@@H](/C=C(\[NH3+])[S-])[C@@H](F)OCCl  3.60 ± 0.03
C[C@@H](N)[C@@](C)(O)CCS>>[CH2-][C@@H]([NH3+])[C@@](C)(O)CCS  3.02 ± 0.03